Calculated barriers (electronic energies, gas phase; relative to separate molecules; closed-shell steps only)

reactant: C=NCC(=C)CCN
product: C=C(CC=N)CNC
barrier: 47 ± 1 kcal/mol

reactant: C=NCC(=C)CCN
product: C#CCCN.C=NC
barrier: 69 ± 1 kcal/mol

reactant: C=NCC(=C)CCN
product: C=NCC1(C)CCN1
barrier: 72 ± 1 kcal/mol

reactant: C=NCC(=C)CCN
product: C=CC(=C)CN=C.N
barrier: 73 ± 1 kcal/mol

reactant: C=NCC(=C)CCN
product: C=N.C=NCC(=C)C
barrier: 100 ± 1 kcal/mol

* * *

reactant: C=C(C(=O)[SiH3])/C(C)=N\C(C)C
product: CC(C)=N/C(C)=C(\C)C(=O)[SiH3]
barrier: 32 ± 1 kcal/mol

* * *

reactant: C[C@H]1OCC[C@]2(CN2)O1
product: C/N=C1/CCOC(C)O1
barrier: 64 ± 1 kcal/mol

reactant: C[C@H]1OCC[C@]2(CN2)O1
product: CC1OCC=C(CN)O1
barrier: 64 ± 1 kcal/mol

reactant: C[C@H]1OCC[C@]2(CN2)O1
product: CC1NCC(=O)CCO1
barrier: 67 ± 1 kcal/mol

reactant: C[C@H]1OCC[C@]2(CN2)O1
product: C=COCCC1(O)CN1
barrier: 67 ± 1 kcal/mol

reactant: C[C@H]1OCC[C@]2(CN2)O1
product: CC(O)OCCC1=NC1
barrier: 70 ± 1 kcal/mol

reactant: C[C@H]1OCC[C@]2(CN2)O1
product: C=COC1(CCO)CN1
barrier: 74 ± 1 kcal/mol

reactant: C[C@H]1OCC[C@]2(CN2)O1
product: C=C[C@@]1(O[C@@H](C)O)CN1
barrier: 83 ± 1 kcal/mol

* * *

reactant: C=NCC(=[NH2+])O[BH2-]C
product: C=NCC(N)OBC
barrier: 25 ± 1 kcal/mol

* * *

reactant: CC(O)CCC=O
product: C[C@H]1CC[C@@H](O)O1
barrier: 36 ± 1 kcal/mol

reactant: CC(O)CCC=O
product: CC(O)C/C=C/O
barrier: 72 ± 1 kcal/mol

reactant: CC(O)CCC=O
product: C=CCCC=O.O
barrier: 72 ± 1 kcal/mol

reactant: CC(O)CCC=O
product: C/C=C\CC=O.O
barrier: 72 ± 1 kcal/mol

reactant: CC(O)CCC=O
product: O[C@H]1CC[C@H](O)C1
barrier: 81 ± 1 kcal/mol

reactant: CC(O)CCC=O
product: CCC(C)OC=O
barrier: 84 ± 1 kcal/mol

reactant: CC(O)CCC=O
product: CC=O.CCC=O
barrier: 93 ± 1 kcal/mol

reactant: CC(O)CCC=O
product: C.O=CCCC=O
barrier: 95 ± 1 kcal/mol

* * *

reactant: C=C(CN1CC1C)C(=O)SC
product: C=C(CN=C(C)C)C(=O)SC
barrier: 63 ± 2 kcal/mol

reactant: C=C(CN1CC1C)C(=O)SC
product: C=CCNCC(=C)C(=O)SC
barrier: 69 ± 1 kcal/mol

reactant: C=C(CN1CC1C)C(=O)SC
product: C=C(C=O)CN1CC1C.C=S
barrier: 122 ± 1 kcal/mol

* * *

reactant: C=C/C=C(/C)O.C=CO/N=C/C
product: C=CON(C=C)C(C)/C=C(/C)O
barrier: 36 ± 1 kcal/mol

reactant: C=C/C=C(/C)O.C=CO/N=C/C
product: C=CC(CCO/N=C/C)C(C)=O
barrier: 36 ± 1 kcal/mol

* * *

reactant: CC1=C2PC12C.CCN1CC1=O
product: CC[N+]1(P2[C-]3C(C)C32C)CC1=O
barrier: 35 ± 1 kcal/mol